Computed reactions and their energies (gas phase, no zero-point energy; reactants and products apart; closed-shell steps only; machine-learned potential)

reaction, reaction energy (kJ/mol)
C[C@@H]1C[C@@H](N=O)CN1 >> CC1=[NH+]CC([N-]O)C1  129 ± 9
C[C@@H]1C[C@@H](N=O)CN1 >> CC1C/C(=N\[O-])C[NH2+]1  132 ± 2
C[C@@H]1C[C@@H](N=O)CN1 >> CC1C/C(=N/O)CN1  -74 ± 2
C[C@@H]1C[C@@H](N=O)CN1 >> CC1C/C(=N\O)CN1  -74 ± 2
C[C@@H]1C[C@@H](N=O)CN1 >> C[C@H]1NCC[C@@H]1N=O  0 ± 2
C[C@@H]1C[C@@H](N=O)CN1 >> C/C=N\CC(C)N=O  50 ± 2
CC1(C)N=NC2NCSN=C21 >> C=NC1N=NC(C)(C)/C1=N/S  68 ± 3
CC1(C)N=NC2NCSN=C21 >> C=N.CC1(C)N=NC=C1N=S  205 ± 9
CC1(C)N=NC2NCSN=C21 >> CC1(C)N=N[C@@]23NCSN2[C@@H]13  66 ± 3
CC1(C)N=NC2NCSN=C21 >> C=N[C@@H]1N=NC(C)(C)[C@H]1N=S  139 ± 9
CC1(C)N=NC2NCSN=C21 >> C.CC1=NN=C2NCSN=C12  15 ± 3
C#COCN=N.ClC1C=NO1 >> N=NCO/C=C/N1C=C(Cl)O1  -130 ± 3